Calculated reactions, lowest barriers found (electronic energies, gas phase; reactants and products apart; closed-shell steps only)

Reactions of CC(F)CC[SiH2]NS

| product | barrier (kJ/mol) | reaction energy (kJ/mol) | kind |
|---|---|---|---|
| CCCC[SiH](F)NS | 249 ± 3 | -219 ± 2 |  |
| C/C=C/C[SiH2]NS.F | 254 ± 2 | +58 ± 2 | loss of hydrogen fluoride |
| C=CCC[SiH2]NS.F | 258 ± 2 | +72 ± 2 | loss of hydrogen fluoride |
| C[C@@H](F)CC[Si@@H](N)S | 290 ± 2 | -172 ± 2 |  |
| CCC(C)F.[SiH2]=NS | 351 ± 2 | +202 ± 2 |  |
| C=CC(C)F.N=[SiH2].S | 363 ± 9 | +260 ± 2 |  |

Reactions of NSC1(CCl)CC1

| product | barrier (kJ/mol) | reaction energy (kJ/mol) | kind |
|---|---|---|---|
| C=CC(CCl)SN | 265 ± 2 | -14 ± 2 |  |
| C/C=C(/CCl)SN | 266 ± 2 | -31 ± 2 |  |
| NCCC(=S)CCl | 284 ± 2 | -49 ± 2 |  |
| CC[C-](CCl)[S+]=N | 307 ± 2 | +44 ± 2 |  |
| ClCC1CC1.N=S | 389 ± 2 | +172 ± 9 |  |
| NCC1(CCl)CS1 | 396 ± 9 | -64 ± 2 |  |

Reactions of C1=NCCO1.C=CC(O)(O)F

| product | barrier (kJ/mol) | reaction energy (kJ/mol) | kind |
|---|---|---|---|
| C[C@@H]([C@@H]1N=CCO1)C(O)(O)F | 140 ± 4 | -118 ± 3 | addition |
| OC(O)(F)CCC1N=CCO1 | 153 ± 3 | -99 ± 3 | addition |

Reactions of NNC(=C=S)ON

| product | barrier (kJ/mol) | reaction energy (kJ/mol) | kind |
|---|---|---|---|
| N=[NH+]/C(=C/[S-])ON | 117 ± 2 | -18 ± 2 | [1,4] hydrogen shift |
| N=N.NOC#CS | 186 ± 2 | +152 ± 2 |  |

Reactions of C=C/C(=C\C(C)(C)C)OC

| product | barrier (kJ/mol) | reaction energy (kJ/mol) | kind |
|---|---|---|---|
| COC1=CCC1C(C)(C)C | 195 ± 2 | +9 ± 2 | ring closure (ring of 4) |
| C=O.CC=C=CC(C)(C)C | 254 ± 2 | +93 ± 2 | loss of formaldehyde |
| C=CC(=O)C(C)C(C)(C)C | 305 ± 2 | -91 ± 2 | [1,3] shift of a group |

Reactions of CNCC([SiH3])C=C=C=CO

| product | barrier (kJ/mol) | reaction energy (kJ/mol) | kind |
|---|---|---|---|
| CNCC([SiH3])C=C=CC=O | 203 ± 3 | -75 ± 3 | [1,3] hydrogen shift |
| C=NC.OC=C=C/C=C/[SiH3] | 214 ± 3 | +46 ± 3 |  |
| CNC[C@@H]1[SiH2][C@H]1C#CCO | 225 ± 3 | +20 ± 3 |  |
| C=NC.OC=C=C=CC[SiH3] | 412 ± 3 | +79 ± 3 |  |

Reactions of CCCC1(C)N=CN1

| product | barrier (kJ/mol) | reaction energy (kJ/mol) | kind |
|---|---|---|---|
| CCC/C(C)=N\C=N | 100 ± 2 | -47 ± 2 | ring opening |
| CCC/C(C)=N/C=N | 102 ± 2 | -46 ± 2 | ring opening |
| C#N.CCCC(C)=N | 220 ± 9 | -9 ± 2 | retro-[2+2] cycloaddition |
| C=CC.CC1=NCN1 | 252 ± 2 | +105 ± 2 | loss of propene |

Reactions of CC(=O)C(C)CC[SiH3]

| product | barrier (kJ/mol) | reaction energy (kJ/mol) | kind |
|---|---|---|---|
| C[C@@H]1CC[SiH2]O[C@@H]1C | 168 ± 2 | -144 ± 2 |  |
| C=C(O)C(C)CC[SiH3] | 287 ± 2 | +46 ± 2 | [1,3] hydrogen shift |
| C[C@@H]1CC[SiH2][C@]1(C)O | 346 ± 9 | -15 ± 2 |  |
| C=CCC[SiH3].CC=O | 367 ± 3 | +131 ± 2 | loss of acetaldehyde |
| C=C=O.CCCC[SiH3] | 382 ± 2 | +121 ± 2 | loss of ketene |